Ring closure (ring of 4): 10 computed examples (gas phase, no zero-point energy; machine-learned potential, ±0.6 kcal/mol)

(reaction energy; kcal/mol)
- C=C/C=C(/C)N=C(C)C → C=CC1C(C)=NC1(C)C: 7.4
- C/C=C(/SN)C(C)=O → CC1=C(SN)C(C)O1: 19.3
- C=C(Cl)/C(F)=C/O → OC1CC(Cl)=C1F: 10.9
- FC1=CCC(Br)=C=C1Br → FC1=C(Br)C2=C(Br)CC12: 24.3
- C=C/C(N=C)=C(\C)Cl → C=CC1=NCC1(C)Cl: -1.8
- C=C/C(C)=C(\F)P(C)S → CC1=CCC1(F)P(C)S: 6.6
- C=C/C(N=C)=C(\C)Cl → C=NC1=CCC1(C)Cl: 3.9
- C=C(C=S)C(C)(Cl)CC → CCC(C)(Cl)C1=CSC1: -1.4
- CC1=C=C(F)C(N)C(F)=N1 → CC1=N[C@]2(F)C1=C(F)[C@@H]2N: 24.6
- C[SiH2]/N=C(/C)C(C)=S → C[SiH2]N1SC(C)=C1C: 9.4